Computed reactions, easiest found (electronic energies, gas phase; products apart; closed-shell steps only; machine-learned potential)

Reactant: C=N[C@](NC)([SiH2]C)[C@@H](C)O
Product: C/N=C(/NC)[SiH2]C.C=CO
Barrier: 55.0 ± 0.7 kcal/mol
Reaction energy: 12.8 ± 0.7 kcal/mol

Reactant: C=N[C@](NC)([SiH2]C)[C@@H](C)O
Product: C#N.C[NH2+][C-]([SiH2]C)C(C)O
Barrier: 59.3 ± 0.7 kcal/mol
Reaction energy: 48.2 ± 0.7 kcal/mol

Reactant: C=N[C@](NC)([SiH2]C)[C@@H](C)O
Product: C=NC([NH2+]C)([SiH2]C)[C-](C)O
Barrier: 70.5 ± 0.7 kcal/mol
Reaction energy: 67.7 ± 0.7 kcal/mol

Reactant: C=N[C@](NC)([SiH2]C)[C@@H](C)O
Product: C=N[C@](O)(NC)[C@H](C)[SiH2]C
Barrier: 81.0 ± 0.7 kcal/mol
Reaction energy: -9.9 ± 0.7 kcal/mol

Reactant: FCC(=S)CC1NP1
Product: FCC(=S)C/C=[NH+]/[PH-]
Barrier: 27.5 ± 0.6 kcal/mol
Reaction energy: 11.2 ± 0.6 kcal/mol

Reactant: FCC(=S)CC1NP1
Product: FCC(=S)C/C=[NH+]\[PH-]
Barrier: 33.5 ± 0.6 kcal/mol
Reaction energy: 11.5 ± 0.6 kcal/mol

Reactant: FCC(=S)CC1NP1
Product: C1=NP1.C=C(S)CF
Barrier: 42.5 ± 0.6 kcal/mol
Reaction energy: 29.5 ± 0.6 kcal/mol

Reactant: FCC(=S)CC1NP1
Product: N=[PH]=CCC(=S)CF
Barrier: 51.0 ± 2.1 kcal/mol
Reaction energy: 14.4 ± 0.6 kcal/mol

Reactant: FCC(=S)CC1NP1
Product: C1=PN1.C=C(S)CF
Barrier: 54.3 ± 0.6 kcal/mol
Reaction energy: 47.2 ± 0.6 kcal/mol

Reactant: FCC(=S)CC1NP1
Product: F/C=C(/S)CC1NP1
Barrier: 55.9 ± 0.6 kcal/mol
Reaction energy: 2.1 ± 0.6 kcal/mol

Reactant: FCC(=S)CC1NP1
Product: FC/C(S)=C\C1NP1
Barrier: 56.6 ± 0.6 kcal/mol
Reaction energy: 1.8 ± 0.6 kcal/mol

Reactant: FCC(=S)CC1NP1
Product: N=C(P)CC(=S)CF
Barrier: 57.2 ± 2.1 kcal/mol
Reaction energy: -4.0 ± 0.6 kcal/mol